Calculated relative energies of isomers, kcal/mol (gas phase, no zero-point energy; best shapes found; from a machine-learned potential)

isomer,energy
N=C/N=C\C=O,0
C1=NC=NOC1,24 ± 1
C1=CONC=N1,32 ± 1

---

isomer,energy
CC=C=C(C)OC(C)C=O,0
C=C[C@H](O)[C@@](C)(O)C#CC,2 ± 1
CC#C[C@H](C)O[C@@H](C)C=O,3 ± 1
CC#C[C@]1(C)O[C@@H](C)[C@@H]1O,6 ± 1

---

isomer,energy
C=C=CC(C=O)CF,0
C#C/C=C\C(O)CF,7 ± 1
C#CCC(O)/C=C/F,8 ± 1
C=C=CO/C=C\CF,19 ± 1
C#CC[C@H]1O[C@H]1CF,21 ± 1
FC[C@@H]1OC=C2C[C@@H]21,28 ± 1
C#CC[CH-]/[O+]=C/CF,63 ± 1

---

isomer,energy
C[C@H]1CCCC(=O)[C@H]1C,0
C=C1[C@@H](C)CCC[C@H]1O,14 ± 1
C[C@H]1CCC[C@H]2O[C@@]12C,21 ± 1
C=C(C=O)C(C)CCC,23 ± 1
C=CC(C)CCCC=O,29 ± 1
C=CCC(O)/C(C)=C\C,35 ± 1

---

isomer,energy
C=NCC(=C=O)C=N,0
O=C1CNCC2N=C12,19 ± 1
C=NC[C@H]1[C@@H]2C(=O)N12,31 ± 1
C=NCC1NC1=C=O,36 ± 1
C=NCC(=O)C1=CN1,57 ± 1

---

isomer,energy
O=C(CB(O)O)Oc1ccccc1,0
O=CC(Oc1ccccc1)B(O)O,23 ± 1
O=C[C@H](B(O)O)[C@@H]1C=CC=CC1=O,28 ± 1
OB(O)[C@H]1O[C@@H]1Oc1ccccc1,41 ± 1
OB(O)[C@H]1O[C@@H]1OC1=CC=C=CC1,118 ± 1

---

isomer,energy
CC(NOC=N)C(=O)N=C=O,0
C=CC1=NC(=O)NC(ON)O1,3 ± 1
CC(NO)c1nc(=O)nco1,4 ± 1
C[C@H]1NO[C@H]2NC(=O)N=C1O2,16 ± 1
C[C@H]1NO[C@H]2N=C(O)N=C1O2,28 ± 1

---

isomer,energy
CC1=CNCN1C,0
C=NC/C(C)=C\N,3 ± 1
C=NC/C(C)=C/N,4 ± 1
CN1CC1(C)C=N,15 ± 1
C[NH+]1CC1(C)[C-]=N,73 ± 1

---

isomer,energy
C=NC(=S)SN=O,0
O=NN1CC(=S)S1,9 ± 1
O=NCN1SC1=S,24 ± 1
O=NSN1CC1=S,26 ± 1
O=NSC12CN1S2,36 ± 1
C1ON=[S+]C12[N-]S2,38 ± 2

---

isomer,energy
CC(=O)C(C)SS,0
C/C(O)=C(\C)SS,7 ± 1
C=C(O)C(C)SS,12 ± 1
CC1S(=S)C1(C)O,16 ± 1